Easiest reactions found, calculated (gas phase, electronic energies; reactants and products apart; ±0.6 kcal/mol)

Reactions of C/C=C/C=C=O.C=C(S)OCN
* C[C@H]1C=CC(=O)C[C@]1(S)OCN, ΔE -45.6 kcal/mol, activation energy 26.2 kcal/mol
Reactions of CC(Cl)=C=C(C)C(C)N
* C=C(C#CC)C(C)N.Cl, ΔE 15.0 kcal/mol, activation energy 46.8 kcal/mol
* CC#CC(C)Cl.CC=N, ΔE 20.0 kcal/mol, activation energy 50.7 kcal/mol
* CC#C/C(C)=C(\C)N.Cl, ΔE 7.2 kcal/mol, activation energy 53.1 kcal/mol
* C=CN.CC#CC(C)Cl, ΔE 23.0 kcal/mol, activation energy 59.9 kcal/mol
* C=CC(C)=C=C(C)Cl.N, ΔE 13.8 kcal/mol, activation energy 70.0 kcal/mol
* CC1=C[C@](C)(Cl)N[C@@H]1C, ΔE -32.1 kcal/mol, activation energy 74.2 kcal/mol
Reactions of C/C=C1\CCC(O)\C1=N\C
* C=NC1=C(CC)CCC1O, ΔE 3.3 kcal/mol, activation energy 36.6 kcal/mol
* C/C=C(CC)/C(C=O)=N\C, ΔE 10.8 kcal/mol, activation energy 95.7 kcal/mol
Reactions of CCC1(S)CNCO1
* CCC(=S)CNCO, ΔE 7.5 kcal/mol, activation energy 33.5 kcal/mol
* CCC1=CNCO1.S, ΔE 20.6 kcal/mol, activation energy 54.2 kcal/mol
* C/C=C(\S)CNCO, ΔE 10.1 kcal/mol, activation energy 69.3 kcal/mol
* CCC(=S)OCNC, ΔE 1.8 kcal/mol, activation energy 73.5 kcal/mol
* CC/C(S)=C/NCO, ΔE 5.3 kcal/mol, activation energy 78.9 kcal/mol
* CC.S=C1CNCO1, ΔE 10.6 kcal/mol, activation energy 79.3 kcal/mol